Loss of dimethylamine: 4 computed examples (gas phase, electronic energies; closed-shell steps only; from a machine-learned potential, ±3 kJ/mol)

(barrier; kJ/mol)
CN(C)C1COC(=O)C1 | CNC.O=C1C=CCO1 | 227
CNC/C(O)=C\C(C)(C)P | CC(C)(P)C=C=O.CNC | 412
CNCSCC(F)(Cl)COC | CNC.COCC(F)(Cl)C=S | 238
C=C[C@H]1COC(=O)[C@@H]1N(C)C | C=CC1=CC(=O)OC1.CNC | 246